Lowest calculated barriers found (gas phase, electronic energies; reactants and products apart; closed-shell steps only; machine-learned potential)

From CC1(Cl)CCC(CF)=C=N1

| product | barrier (kcal/mol) | reaction energy (kcal/mol) | kind |
|---|---|---|---|
| C=C(C#N)CF.C=C(C)Cl | 24.5 ± 2.1 | -11.8 ± 0.7 | retro-[4+2] cycloaddition |
| FCC1=C=NC(CCl)CC1 | 69.2 ± 0.7 | 3.5 ± 0.7 |  |


From COCC(Br)(CCl)OC

| product | barrier (kcal/mol) | reaction energy (kcal/mol) | kind |
|---|---|---|---|
| Br.CO/C=C(/CCl)OC | 36.8 ± 0.7 | 21.9 ± 0.7 | loss of hydrogen bromide |
| CO[C@@H](Br)[C@H](CCl)OC | 68.3 ± 0.7 | 0.2 ± 0.6 |  |
| CO.COC/C(Br)=C/Cl | 77.6 ± 0.6 | 22.9 ± 0.6 | loss of methanol |


From C=C(CC)C(C)(O)C(C)=O

| product | barrier (kcal/mol) | reaction energy (kcal/mol) | kind |
|---|---|---|---|
| C#CCC.C/C(O)=C(\C)O | 68.2 ± 0.4 | 46.0 ± 0.4 |  |
| C=C=O.CC/C(C)=C(\C)O | 69.5 ± 0.4 | 25.7 ± 0.4 | loss of ketene |
| CC[C@@]1(C)O[C@]1(C)C(C)=O | 70.0 ± 0.4 | 7.0 ± 0.4 |  |
| C=C(CC)C(=C)C(C)=O.O | 70.1 ± 0.4 | 15.0 ± 0.4 | loss of water |
| C=CCC.CC(=O)C(C)=O | 90.5 ± 0.4 | 15.2 ± 0.4 |  |


From CC#CC1=C(O)B(C)CC1C

| product | barrier (kcal/mol) | reaction energy (kcal/mol) | kind |
|---|---|---|---|
| CC=C=C1C(=O)B(C)CC1C | 41.4 ± 0.8 | 9.9 ± 0.8 | [1,5] hydrogen shift |
| CC#C[C@@]1(C=O)B(C)C[C@H]1C | 76.6 ± 0.8 | 24.8 ± 0.8 |  |


From C=C([BH2-][S+](P)/C=C(/N)O)SC

| product | barrier (kcal/mol) | reaction energy (kcal/mol) | kind |
|---|---|---|---|
| CSC1(C)[BH2-][S+](P)C1C(N)=O | 21.2 ± 0.8 | -25.6 ± 0.8 |  |


From C=COC(C)C(C)(C)Cl

| product | barrier (kcal/mol) | reaction energy (kcal/mol) | kind |
|---|---|---|---|
| C=CC(C)(C)Cl.CC=O | 48.3 ± 0.6 | 9.5 ± 0.6 | loss of acetaldehyde |
| C=COC(C)C(=C)C.Cl | 52.2 ± 0.7 | 21.2 ± 0.6 | loss of hydrogen chloride |
| C=COC(C)=C(C)C.Cl | 54.0 ± 0.6 | 18.9 ± 0.6 | loss of hydrogen chloride |
| C=CC(C)(C)Cl.C=CO | 68.8 ± 0.6 | 18.8 ± 0.6 |  |
| CC(CC=O)C(C)(C)Cl | 71.8 ± 2.1 | -14.2 ± 0.6 | [1,3] shift of a group |
| C=C.CC(=O)C(C)(C)Cl | 96.2 ± 0.7 | 6.7 ± 0.6 | loss of ethylene |
| C#C.CC(O)C(C)(C)Cl | 109.1 ± 0.6 | 31.5 ± 0.6 | loss of acetylene |


From C/N=C/C#C[C@@H]1N[C@@]1(C)O

| product | barrier (kcal/mol) | reaction energy (kcal/mol) | kind |
|---|---|---|---|
| CNC=C=C=CNC(C)=O | 41.7 ± 0.7 | -22.9 ± 0.7 |  |
| C/N=C/C#CC(N)C(C)=O | 42.4 ± 0.7 | -17.6 ± 0.7 |  |
| C=C(O)NC=C=C/C=N/C | 47.2 ± 0.7 | -9.8 ± 0.7 |  |
| C/N=C/C#CC1N=C1C.O | 65.3 ± 0.7 | 20.5 ± 0.7 | loss of water |
| C=C1NC1C#C/C=N/C.O | 81.1 ± 0.7 | 30.2 ± 0.7 | loss of water |


From C=NN1CC1C.CSC#CCF

| product | barrier (kcal/mol) | reaction energy (kcal/mol) | kind |
|---|---|---|---|
| CSC(=C=CF)CNN1CC1C | 30.9 ± 0.8 | -18.0 ± 0.8 | addition |


From CC[C@@]1(C)N[C@H]1ON=S

| product | barrier (kcal/mol) | reaction energy (kcal/mol) | kind |
|---|---|---|---|
| CCC1(C)C=N1.O=NS | 40.6 ± 0.6 | 22.4 ± 0.6 |  |


From C/N=C(/C)[BH-](O)/[N+](C)=C/OCl

| product | barrier (kcal/mol) | reaction energy (kcal/mol) | kind |
|---|---|---|---|
| C/[NH+]=C(/C)[BH-](O)N(C)[C]OCl | 39.9 ± 0.8 | 10.1 ± 0.8 | [1,5] hydrogen shift |


From C=CC1=C(C(F)Br)C(=S)C1

| product | barrier (kcal/mol) | reaction energy (kcal/mol) | kind |
|---|---|---|---|
| C=CC(=C)C(=C=S)C(F)Br | 31.6 ± 0.7 | 6.5 ± 0.7 | ring opening |
| F/C=C1/C(=S)C/C1=C/CBr | 34.0 ± 0.7 | 3.8 ± 0.7 | [1,5] shift of a group |
| C/C=C1/CC(=S)/C1=C(\F)Br | 46.5 ± 0.7 | 9.0 ± 0.7 | [1,5] hydrogen shift |
| Br.C=CC1=CC(=S)/C1=C/F | 51.5 ± 0.8 | 21.3 ± 0.7 | loss of hydrogen bromide |
| Br.C=C=C1CC(=S)/C1=C/F | 57.1 ± 0.7 | 36.1 ± 0.7 | loss of hydrogen bromide |
| FC/C=C1/CC(=S)/C1=C\Br | 63.3 ± 0.7 | 7.4 ± 0.7 | [1,5] shift of a group |
| C=C=C1CC(S)=C1C(F)Br | 79.9 ± 0.8 | 22.0 ± 0.7 | [1,5] hydrogen shift |
| C=CC1=CC(S)=C1C(F)Br | 81.9 ± 0.7 | 37.1 ± 0.7 | [1,5] hydrogen shift |


From COC(C)(Br)C=N

| product | barrier (kcal/mol) | reaction energy (kcal/mol) | kind |
|---|---|---|---|
| Br.C=C(C=N)OC | 33.3 ± 0.5 | 20.0 ± 0.5 | loss of hydrogen bromide |
| Br.COC(C)=C=N | 41.9 ± 0.5 | 33.5 ± 0.5 | loss of hydrogen bromide |
| C/C(Br)=C\N.C=O | 57.2 ± 0.5 | 16.1 ± 0.5 | loss of formaldehyde |
| COC(C=N)CBr | 67.3 ± 0.5 | 5.9 ± 0.5 |  |
| CC(Br)=C=N.CO | 84.8 ± 0.5 | 30.2 ± 0.5 | loss of methanol |